Lowest calculated barriers found (electronic energies, gas phase; products apart; closed-shell steps only; from a machine-learned potential)

Reactions of C=C1C=C(Cl)C1(C)CC
  C=C=C/C(Cl)=C(/C)CC   ΔE 6.4 ± 0.6 kcal/mol, Ea = 42.8 ± 0.6 kcal/mol
  C=C=C/C(Cl)=C(\C)CC   ΔE 6.3 ± 0.6 kcal/mol, Ea = 43.3 ± 0.6 kcal/mol
  C=C.C=C1CC(Cl)=C1C   ΔE 25.6 ± 0.6 kcal/mol, Ea = 60.1 ± 0.6 kcal/mol
  C#CC(C)(CC)C(=C)Cl   ΔE 10.5 ± 0.6 kcal/mol, Ea = 92.6 ± 2.1 kcal/mol

Reactions of O=C(O/C=C\Cl)C1CC1
  C/C=C/C(=O)O/C=C\Cl   ΔE -7.0 ± 0.6 kcal/mol, Ea = 63.2 ± 2.1 kcal/mol
  O=CC(Cl)C(=O)C1CC1   ΔE 2.8 ± 0.6 kcal/mol, Ea = 63.7 ± 0.6 kcal/mol
  C=CCC(=O)O/C=C\Cl   ΔE -2.1 ± 0.6 kcal/mol, Ea = 64.0 ± 0.7 kcal/mol
  O=C=C1CC1.O=CCCl   ΔE 42.5 ± 0.6 kcal/mol, Ea = 68.0 ± 0.6 kcal/mol
  O=C=CCCO/C=C\Cl   ΔE 19.1 ± 0.6 kcal/mol, Ea = 70.8 ± 0.7 kcal/mol
  C=C/C=C(\O)O/C=C\Cl   ΔE 20.0 ± 0.6 kcal/mol, Ea = 74.2 ± 2.1 kcal/mol
  OC(O/C=C\Cl)=C1CC1   ΔE 39.8 ± 0.6 kcal/mol, Ea = 82.1 ± 0.6 kcal/mol
  O=C1O[C@@H](CCl)[C@H]2C[C@@H]12   ΔE -16.7 ± 0.6 kcal/mol, Ea = 100.2 ± 0.6 kcal/mol

Reactions of CC1=CNC(C)=C(N)C1
  CC1=NC[C@@]2(C)C[C@@]12N   ΔE 8.2 ± 0.6 kcal/mol, Ea = 65.8 ± 0.6 kcal/mol
  CC(=C=N)NC=C(C)C   ΔE 33.6 ± 0.6 kcal/mol, Ea = 109.3 ± 0.7 kcal/mol

Reactions of CCC(=O)C1=C=CC(N)=C1
  NC1=CC2CCC(=O)C2=C1   ΔE -66.2 ± 2.1 kcal/mol, Ea = 8.5 ± 2.1 kcal/mol
  C/C=C(\[O-])C1=CC(=[NH2+])C=C1   ΔE -28.2 ± 2.2 kcal/mol, Ea = 17.9 ± 2.1 kcal/mol
  CCC(=O)C1=CC(N)=C=C1   ΔE 2.2 ± 2.1 kcal/mol, Ea = 59.1 ± 2.2 kcal/mol
  CCC(=O)C1=C=CC(=N)C1   ΔE 1.1 ± 2.1 kcal/mol, Ea = 66.6 ± 2.1 kcal/mol
  CCC(=O)C1=CC(=N)C=C1   ΔE -57.3 ± 2.1 kcal/mol, Ea = 75.6 ± 2.1 kcal/mol

Reactions of Cc1ccc(C2C[S+]2[B-](F)(F)F)cc1
  Cc1ccc(C(CF)SB(F)F)cc1   ΔE 17.9 ± 1.0 kcal/mol, Ea = 51.9 ± 1.0 kcal/mol

Reactions of COC(OC)=C1C=CC1
  C=CC=C=C(OC)OC   ΔE 3.5 ± 0.4 kcal/mol, Ea = 43.6 ± 0.4 kcal/mol
  COC1(OC)[C@@H]2C=C[C@@H]21   ΔE 17.2 ± 0.4 kcal/mol, Ea = 78.5 ± 0.4 kcal/mol
  COC(OC)C1=CC=C1   ΔE 33.9 ± 0.4 kcal/mol, Ea = 83.0 ± 0.4 kcal/mol
  COC1(C2=CCC2)CO1   ΔE -0.5 ± 0.4 kcal/mol, Ea = 83.2 ± 0.4 kcal/mol